Easiest reactions found, calculated (electronic energies, gas phase; reactants and products apart; closed-shell steps only)

reaction, barrier, reaction energy (kJ/mol)
C=C1CO[Si](O)(CC(C)=O)C1 >> C=C(C)CO/[Si](O)=C\C(C)=O  250 ± 3  +169 ± 3
C=C1CO[Si](O)(CC(C)=O)C1 >> C=C(C)CO[Si](=O)CC(C)=O  286 ± 3  +135 ± 3
C=C1CO[Si](O)(CC(C)=O)C1 >> C=C(C=O)C[SiH](O)CC(C)=O  335 ± 3  +145 ± 3
C=C1CO[Si](O)(CC(C)=O)C1 >> C.C=C1CO[Si](O)(C=C=O)C1  381 ± 3  +81 ± 3
C=C1CO[Si](O)(CC(C)=O)C1 >> C=C1CO[Si](C)(O)C1.C=C=O  385 ± 3  +123 ± 3
CCC1=C(N(C)O)C(C)C1 >> C=C(CC)/C(=C\C)N(C)O  171 ± 3  -11 ± 3
CCC1=C(N(C)O)C(C)C1 >> CC[C@@]12C[C@@H](C)[C@]1(O)N2C  210 ± 9  -99 ± 3
NCNC(=O)C=O >> C=N.N=C(O)C=O  166 ± 2  +134 ± 2
NCNC(=O)C=O >> O=C1NCNC1O  177 ± 2  -11 ± 2
NCNC(=O)C=O >> [NH3+]C/N=C(\[O-])C=O  202 ± 2  +167 ± 2
NCNC(=O)C=O >> NC/N=C(/O)C=O  220 ± 2  +76 ± 2
NCNC(=O)C=O >> NCN[C]O.[C-]#[O+]  260 ± 2  +166 ± 2
CC(F)/C=C/N.FC1C=C1 >> C[C@@H](F)[C@@H](C=N)[C@@H]1C[C@H]1F  119 ± 3  -182 ± 3
CC(F)/C=C/N.FC1C=C1 >> C/C(F)=C\[C@@H](N)[C@H]1C[C@@H]1F  130 ± 3  -159 ± 3
CS(=O)(=O)C1CC(=O)OC1=O >> CS1(=O)=CCC(=O)O1.O=C=O  223 ± 3  +169 ± 3
CS(=O)(=O)C1CC(=O)OC1=O >> CS(=O)(O)=C1CC(=O)OC1=O  225 ± 3  +138 ± 3
CS(=O)(=O)C1CC(=O)OC1=O >> CS(=O)(=O)C1=C(O)OC(=O)C1  259 ± 3  +51 ± 3
CS(=O)(=O)C1CC(=O)OC1=O >> CS1(=O)=CCC(=O)OC(=O)O1  270 ± 3  +254 ± 3
CS(=O)(=O)C1CC(=O)OC1=O >> C=S(=O)(O)C1CC(=O)OC1=O  283 ± 3  +185 ± 3
CS(=O)(=O)C1CC(=O)OC1=O >> C=S1(=O)OC2(O)OC(=O)CC21  296 ± 3  +245 ± 3
CS(=O)(=O)C1CC(=O)OC1=O >> CS(=O)O.O=C1C=CC(=O)O1  367 ± 3  +109 ± 3
C=C(O)[C@@H]1OC=C[C@]1([SiH3])Br >> C=C(O)[C@@H]1OC=C[C@@H]1[SiH2]Br  103 ± 3  -143 ± 3
C=C(O)[C@@H]1OC=C[C@]1([SiH3])Br >> C=C1O[C@@H]2C[C@]([SiH3])(Br)[C@H]1O2  214 ± 3  -18 ± 3
C=C(O)[C@@H]1OC=C[C@]1([SiH3])Br >> CC(=O)[C@@H]1OC=C[C@]1([SiH3])Br  252 ± 3  -49 ± 3
C=C(O)[C@@H]1OC=C[C@]1([SiH3])Br >> C/C(O)=C/O/C=C\C(=[SiH2])Br  265 ± 9  +147 ± 3
C=C(O)[C@@H]1OC=C[C@]1([SiH3])Br >> O=C1C[C@@H]2C[C@]([SiH3])(Br)[C@H]1O2  275 ± 3  -77 ± 3
N#CCC1CC(=O)OC1=O >> N#CCC(C=C=O)C(=O)O  265 ± 3  +106 ± 3
N#CCC1CC(=O)OC1=O >> C=C=N.O=C1C=CC(=O)O1  272 ± 3  +202 ± 3
N#CCC1CC(=O)OC1=O >> N#CCC(=C=O)CC(=O)O  300 ± 3  +102 ± 3
N#CCC1CC(=O)OC1=O >> N#CCC1=C(O)OC(=O)C1  340 ± 3  +82 ± 3
N#CCC1CC(=O)OC1=O >> N#CCC1C=C(O)OC1=O  344 ± 3  +85 ± 3
NC1=C([SiH3])CCCC1=O >> N=C1C(=O)CCCC1[SiH3]  279 ± 3  +28 ± 3
NC1=C([SiH3])CCCC1=O >> NC1=C([SiH3])CCC=C1O  300 ± 3  +56 ± 3
NC1=C([SiH3])CCCC1=O >> NC1=C(O)CCCC1=[SiH2]  316 ± 3  +118 ± 3
NC1=C([SiH3])CCCC1=O >> C=CC/C([SiH3])=C(/N)C=O  349 ± 3  +124 ± 3